Loss of hydrogen bromide, calculated (gas phase, electronic energies; products apart; closed-shell steps only; from a machine-learned potential)

(reaction energy, barrier; kcal/mol)
- OC[C@H]1C[C@](O)(Br)[SiH2][C@H]1O → Br.O=C1C[C@H](CO)[C@H](O)[SiH2]1: 13.2 ± 0.7, 34.4 ± 0.7
- O=[N+]([O-])CCC(Br)OC(F)(F)F → Br.[O-][N+]1=CCC(OC(F)(F)F)O1: 18.8 ± 0.9, 44.4 ± 0.9
- CCC(Br)CO → Br.C/C=C/CO: 22.9 ± 0.5, 49.7 ± 0.4
- CCC(Br)C(C)C → Br.C/C=C\C(C)C: 22.7 ± 0.5, 51.6 ± 0.5
- CN(C)CCC(Cl)Br → Br.CN(C)C/C=C/Cl: 19.7 ± 0.6, 55.6 ± 0.6
- CN(C)CCCBr → Br.C=CCN(C)C: 21.9 ± 0.5, 58.7 ± 0.6
- OCCC(Br)C(F)(F)F → Br.OC/C=C/C(F)(F)F: 20.4 ± 0.6, 63.2 ± 0.6
- CCC(Br)S(C)(=O)=O → Br.C/C=C/S(C)(=O)=O: 18.6 ± 0.6, 66.5 ± 0.6
- NC(Br)CCBr → Br.N/C=C\CBr: 20.4 ± 0.5, 71.3 ± 0.4
- SCCCBr → Br.SC1CC1: 27.7 ± 0.4, 74.5 ± 0.4